Computed reactions and their energies (gas phase, no zero-point energy; relative to separate molecules; products apart, ions in contact; ±1.8 kJ/mol)

Reactant: C=C(C=S)NC.N[C@H]1[SiH2][C@@H]1Cl
Product: C=C(C=S)[NH+](C)[SiH2]/C=C/N.[Cl-]
Reaction energy: -201 kJ/mol

Reactant: C=C(C=S)NC.N[C@H]1[SiH2][C@@H]1Cl
Product: C=C(C=S)N(C)[SiH2]C(N)CCl
Reaction energy: -199 kJ/mol

Reactant: C=C(C=S)NC.N[C@H]1[SiH2][C@@H]1Cl
Product: CN[C@@](C)(C=S)[Si@@H]1[C@H](N)[C@H]1Cl
Reaction energy: -72 kJ/mol

Reactant: C=C(C=S)NC.N[C@H]1[SiH2][C@@H]1Cl
Product: CN/C(C)=C\S[C@]1(Cl)[SiH2][C@@H]1N
Reaction energy: -89 kJ/mol


Reactant: CC#CC1(CC)C=CCO1
Product: C/C=C1/[C@H]2C=CO[C@@]12CC
Reaction energy: 11 kJ/mol

Reactant: CC#CC1(CC)C=CCO1
Product: CC#CC(/C=C\CO)=C/C
Reaction energy: 26 kJ/mol

Reactant: CC#CC1(CC)C=CCO1
Product: C=C=C=C(/C=C\CO)CC
Reaction energy: 71 kJ/mol

Reactant: CC#CC1(CC)C=CCO1
Product: CC#C/C(=C/CC=O)CC
Reaction energy: -15 kJ/mol

Reactant: CC#CC1(CC)C=CCO1
Product: C#CC.C/C=C1/C=CCO1
Reaction energy: 71 kJ/mol


Reactant: SC1C=CCC1
Product: C1=CCC=C1.S
Reaction energy: 70 kJ/mol

Reactant: SC1C=CCC1
Product: C1C[C@H]2S[C@H]2C1
Reaction energy: -21 kJ/mol

Reactant: SC1C=CCC1
Product: S[C@@H]1[C@@H]2CC[C@H]12
Reaction energy: 126 kJ/mol

Reactant: SC1C=CCC1
Product: CC/C=C\C=S
Reaction energy: 50 kJ/mol

Reactant: SC1C=CCC1
Product: C=CCCC=S
Reaction energy: 74 kJ/mol

Reactant: SC1C=CCC1
Product: S=C1C=CCC1.[H][H]
Reaction energy: 102 kJ/mol

Reactant: SC1C=CCC1
Product: C/C=C\C=C\S
Reaction energy: 52 kJ/mol